Computed reactions and their energies (gas phase, no zero-point energy; reactants and products apart; closed-shell steps only; from a machine-learned potential, ±0.03 eV)

reaction, reaction energy (eV)
C/C=C(/CF)PC>>C[C@@H]1[C@@H](CF)P1C,-0.13
C/C=C(/CF)PC>>CC/C(CF)=P/C,0.07
C/C=C(/CF)PC>>C=CC(=C)PC.F,0.48
C/C=C(/CF)PC>>C=C=CC.CPF,0.62
C/C=C(/CF)PC>>C/C=C(/F)CPC,-0.12
CC(SS)C(C)(C)S>>CC(S)C(C)(C)SS,-0.06
CC(SS)C(C)(C)S>>C=CC(C)(C)S.SS,1.08
CC(SS)C(C)(C)S>>C=C(C)C(C)SS.S,0.80
CC(SS)C(C)(C)S>>CC(C)=C(C)SS.S,0.78
CC(SS)C(C)(C)S>>CC(C)=S.C[CH-][SH+]S,2.88
CC(SS)C(C)(C)S>>CC(C)=S.CCSS,0.79
CC(SS)C(C)(C)S>>C.CC(=S)C(C)SS,0.66
O=C1CC(CS)CC1=S>>O[C@@]12C[C@@H](CS1)CC2=S,-0.48
O=C1CC(CS)CC1=S>>[O-]C1=C2CC(CS[SH+]2)C1,1.49
O=C1CC(CS)CC1=S>>O=C1CC(CC=S)CS1,-0.41
O=C1CC(CS)CC1=S>>O=C1CC(CS)C=C1S,-0.40
O=C1CC(CS)CC1=S>>O=CCC1CSC(=S)C1,-0.39
O=C1CC(CS)CC1=S>>CC1CSC(=O)C(=S)C1,-0.26
O=C1CC(CS)CC1=S>>OC1=CC(CS)CC1=S,-0.22
BCC1(C#CC=O)C[SiH2]1>>BCC1=C=C=CO[SiH2]C1,-1.19
BCC1(C#CC=O)C[SiH2]1>>BC[C@@]12C[Si@@H]1C2=C=CO,0.39
BCC1(C#CC=O)C[SiH2]1>>BCC(=C=C=C=O)C[SiH3],-0.34
BCC1(C#CC=O)C[SiH2]1>>O=CC1=CC2(CB1)C[SiH2]2,-2.18
C[C@@H]1CO[C@H]1S.N/C(C=O)=C/S>>C[C@@H]1CO[C@H]1S[C@@](N)(C=O)CS,-0.80
C[C@@H]1O[C@@H](O)CCS1>>CC(O)SCCC=O,0.45
C[C@@H]1O[C@@H](O)CCS1>>C=CSCCC(O)O,0.65
C[C@@H]1O[C@@H](O)CCS1>>CC1OC=CCS1.O,0.76
C[C@@H]1O[C@@H](O)CCS1>>C=COC(O)CCS,0.99
C[C@@H]1O[C@@H](O)CCS1>>C=C[C@H](O)O[C@@H](C)S,0.96
C[C@@H]1O[C@@H](O)CCS1>>CCSC(C)OC=O,-0.02
C=C(C)C1(C)CSN1O>>CC(C)=C(C)CSN=O,-0.46
C=C(C)C1(C)CSN1O>>C=C(C)C(=C)C.ON=S,0.65
C=C(C)C(=C/O)/N=C\F>>C=C(C)/C(C=O)=N/CF,0.12
CNC1(C)CCCCS1>>C/N=C(\C)CCCCS,0.65
CNC1(C)CCCCS1>>C=C(CCCCS)NC,0.79
CNC1(C)CCCCS1>>CCCCS/C(C)=N\C,0.50
CNC1(C)CCCCS1>>CCCCS/C(C)=N/C,0.46
FC1C=CN1.NCC(F)C12[CH-][S+]1O2>>NC/C(F)=C1\OS[C@@H]1[C@H]1C[C@@H](F)N1,-1.30
FC1C=CN1.NCC(F)C12[CH-][S+]1O2>>NC[C@@H](F)[C@@]1([C@H]2C=N[C@H]2F)CSO1,-1.35
FC1C=CN1.NCC(F)C12[CH-][S+]1O2>>FC1CC=N1.NCC(F)C12[CH-][S+]1O2,-0.37
CNPC(C)=O.S=C1OP2CC12>>C[NH+]=[PH](C(C)=O)P1CC=C([S-])O1,-0.49
CNPC(C)=O.S=C1OP2CC12>>C/[NH+]=P(\S[C@@H]1OP2C[C@@H]12)=C(\C)[O-],-1.16
CC#CC(N)(Cl)Br>>Br.CC#CC(=N)Cl,0.34
CC#CC(N)(Cl)Br>>CC#CC(=N)Br.Cl,0.27